Easiest reactions found, calculated (electronic energies, gas phase; from a machine-learned potential, ±0.03 eV)

product, barrier, reaction energy (eV)

# C=C1CC2=C1C(Cl)SCC2
C=C=C1C(=C)CCSC1Cl	1.76	0.29  (ring opening)
C=C1CC(CC=S)/C1=C/Cl	3.02	0.76
C[C@]12C[C@]13CCSC(Cl)=C32	3.44	1.39
CC1=CC2=C1C(Cl)SCC2	3.71	1.39  ([1,3] hydrogen shift)